Calculated reactions (gas phase, electronic energies; relative to separate molecules; closed-shell steps only)

# CCB(C)C(N)O
  CC[BH-](C)/[NH+]=C/O   barrier 206 ± 2 kJ/mol
  CB1NC1O.CC   barrier 210 ± 2 kJ/mol
  CCB(C)C=N.O   barrier 238 ± 2 kJ/mol

* * *

# N[C@H]1CCC[C@@H]1Cl
  Cl.NC1=CCCC1   barrier 215 ± 2 kJ/mol
  Cl.NC1C=CCC1   barrier 248 ± 2 kJ/mol
  ClC1C=CCC1.N   barrier 309 ± 2 kJ/mol
  CCCC(Cl)C=N   barrier 415 ± 2 kJ/mol
  N=CCCCCCl   barrier 417 ± 2 kJ/mol

* * *

# CC(C)(C)c1cc(C2CC2)no1
  C=C(C)c1cc(C(C)(C)C)on1   barrier 309 ± 9 kJ/mol

* * *

# C=C/C(C)=C/Cl.OC(O)CS
  C/C(=C\Cl)CCSCC(O)O   barrier 227 ± 3 kJ/mol
  C/C(=C\COC(O)CS)CCl   barrier 305 ± 3 kJ/mol

* * *

# CN(O)[C@@H]1C[C@](C)(O)C1
  CC(=O)CC(C)N(C)O   barrier 312 ± 3 kJ/mol

* * *

# C=C[C@H]1C(=O)[C@H]1Br
  C=C/C=C\C(=O)Br   barrier 69 ± 2 kJ/mol

* * *

# O/N=C1\N=CC1Cl
  ON=C=N/C=C/Cl   barrier 154 ± 2 kJ/mol
  ONC1=NC=C1Cl   barrier 362 ± 2 kJ/mol

* * *

# C[Si@H]1N[C@H]1F.[C-]#[N+]C(=O)/C(F)=N/C
  [C-]#[N+][C-](O[SiH](C)/[NH+]=C\F)/C(F)=N/C   barrier 52 ± 4 kJ/mol
  [C-]#[N+][C@]1(/C(F)=N/C)O[Si@@H](C)N[C@H]1F   barrier 69 ± 4 kJ/mol